Loss of chloride, calculated (gas phase, electronic energies; relative to the pair in contact; closed-shell steps only; ±3 kJ/mol)

(barrier; kJ/mol)
- C=[N+]([O-])[O-].O=CCCCl → C=CC=O.C[N+](=O)[O-].[Cl-]: 77
- C=[N+]([O-])[O-].O=CCCCl → C=CC=O.C=[N+]([O-])O.[Cl-]: 64
- C=[N+]([O-])[O-].O=CCCCl → C=C.C=[N+]([O-])OC=O.[Cl-]: 178
- N#C/C=C/Cl.[Br-] → C#C.N#CBr.[Cl-]: 368